Calculated start, saddle point and product (gas phase, electronic energies; from a machine-learned potential, ±0.4 kcal/mol)

C=C=C(CCC)C(=C)O → C=C=O.CC#CCCC (loss of ketene)

Start (Å)
C -2.96 -0.04 1.40
C -1.89 0.08 0.65
C -0.83 0.25 -0.12
C 0.16 -0.87 -0.33
C 1.41 -0.72 0.53
C 2.43 -1.81 0.21
C -0.61 1.56 -0.75
C 0.40 1.84 -1.58
O -1.51 2.55 -0.46
H -2.92 0.16 2.46
H -3.90 -0.37 0.98
H 0.43 -0.91 -1.38
H -0.33 -1.82 -0.10
H 1.13 -0.77 1.58
H 1.85 0.26 0.37
H 2.77 -1.73 -0.82
H 2.01 -2.80 0.35
H 3.31 -1.73 0.85
H 1.13 1.09 -1.82
H 0.49 2.82 -2.00
H -2.18 2.19 0.13

Saddle point (Å), 48.2 kcal/mol above the start
C -2.98 0.62 1.20
C -1.89 -0.07 0.69
C -0.84 -0.08 -0.01
C 0.25 -1.02 -0.37
C 1.50 -0.83 0.49
C 2.60 -1.81 0.10
C -0.80 1.65 -0.64
C 0.28 1.76 -1.43
O -1.70 2.41 -0.28
H -2.97 0.83 2.26
H -3.96 0.33 0.82
H 0.50 -0.91 -1.43
H -0.13 -2.03 -0.24
H 1.23 -0.97 1.54
H 1.85 0.20 0.39
H 2.89 -1.66 -0.94
H 2.26 -2.84 0.21
H 3.48 -1.67 0.72
H 0.97 0.96 -1.63
H 0.46 2.73 -1.88
H -2.64 1.61 0.62

Product (Å), 13.8 kcal/mol from the start
C -3.08 0.66 1.21
C -1.91 -0.04 0.68
C -0.96 -0.64 0.25
C 0.21 -1.37 -0.24
C 1.48 -1.06 0.56
C 2.68 -1.82 0.02
C -0.66 2.68 -1.01
C 0.41 2.16 -1.55
O -1.61 3.16 -0.54
H -3.05 0.69 2.30
H -4.00 0.16 0.91
H 0.37 -1.15 -1.29
H 0.01 -2.45 -0.19
H 1.31 -1.31 1.60
H 1.66 0.01 0.52
H 2.88 -1.55 -1.02
H 2.51 -2.90 0.06
H 3.58 -1.60 0.60
H 0.64 1.13 -1.37
H 1.04 2.79 -2.17
H -3.12 1.68 0.84

Changing bonds at start, saddle and product (Å; atoms numbered as listed): C3-C7 1.48, 1.84, 3.56; O9-H21 0.96, 1.53, 2.52; C1-H21 2.68, 1.19, 1.09